[2,3] sigmatropic shift, calculated (gas phase, no zero-point energy; closed-shell steps only; machine-learned potential)

(barrier, reaction energy; kJ/mol)
C=C(C)CS(C)(=O)=O>>C=C(C)COS(C)=O  202 ± 2  57 ± 2
CC#CON(C)SN>>C[N+]#S(/N)=C(/C)[C][O-]  15 ± 2  -160 ± 2
O=[N+]([O-])Nc1ccccc1>>N=C1C=CC=CC1ON=O  203 ± 3  60 ± 3
O=[N+]([O-])Oc1ccccc1>>O=NOC1C=CC=CC1=O  139 ± 9  -28 ± 3
S=NC12CCN(C1)N2S>>C1CN2CC1=NS[SH]=N2  26 ± 9  -22 ± 9